Addition, calculated barrier and reaction energy (gas phase, no zero-point energy; relative to separate molecules; closed-shell steps only; from a machine-learned potential)

barrier, reaction energy in kcal/mol
- C1=CCC=C1.CC#CCCl → C=C=C(CCl)C1C=CCC1: 36.4 ± 0.7, -20.2 ± 0.7
- C#CCC(=N)O.CC(=N)C#CF → C#CC(C(=N)O)/C(=C/F)C(C)=N: 38.7 ± 2.2, -51.5 ± 0.8
- Br.COc1ccc(CCl)cc1 → COC1=CCC(Br)(CCl)C=C1: 38.9 ± 0.8, 10.1 ± 0.8
- Cl.ClCOc1ccccc1 → ClCOC1=CC=CC(Cl)C1: 44.7 ± 0.8, 12.6 ± 0.7
- Fc1ccc(CCl)cc1.c1ccoc1 → FC1=C[C@@H]([C@@H]2C=COC2)/C(=C\Cl)C=C1: 52.4 ± 2.3, 22.6 ± 1.0
- C1=CCC=C1.ClCC1CC1 → ClCC1(C2C=CCC2)CC1: 55.5 ± 0.7, -20.7 ± 0.7
- C1=CCC=C1.ClCC1CC1 → ClC[C@@H]1C[C@@H]1[C@H]1C=CCC1: 59.5 ± 0.7, -19.7 ± 0.7
- CC#CCCl.O=P(O)(O)O → CC(=C=CCl)O[PH](O)(O)O: 74.9 ± 0.8, 40.0 ± 0.7
- C=COC.CP(C)CCl → C[OH+][CH-]CC(Cl)P(C)C: 91.4 ± 0.7, 60.9 ± 0.6
- C#N.CCCCl → N=CCCCCl: 96.4 ± 2.0, -9.3 ± 0.4